Loss of hydrogen sulfide, calculated barrier and reaction energy (gas phase, electronic energies; products apart; closed-shell steps only; machine-learned potential)

(barrier, reaction energy; eV)
C=C(CC)C(O)(S)CC | C=C(CC)C(=O)CC.S | 1.77 ± 0.03 | 0.20 ± 0.03
CC(C)SC(C)CS | C=C(C)SC(C)C.S | 3.24 ± 0.02 | 0.78 ± 0.02
C/N=C(\[SiH2]F)C(S)OC | C=N/C(=C/OC)[SiH2]F.S | 2.34 ± 0.03 | 0.77 ± 0.03
C[C@H](N)C(=O)[C@H](C)S | C=CC(=O)C(C)N.S | 2.92 ± 0.03 | 0.92 ± 0.02
N/C(S)=C(\O)CCO | N=C=C(O)CCO.S | 3.14 ± 0.02 | 1.60 ± 0.02
OCPNCS | C=NPCO.S | 2.16 ± 0.02 | 0.89 ± 0.02
C=C[C@H]1CCCC[C@@H]1S | C=CC1=CCCCC1.S | 2.95 ± 0.03 | 0.70 ± 0.03
C=CC(=C)B(N)C(C)S | C=CB(N)C(=C)C=C.S | 2.82 ± 0.03 | 0.94 ± 0.03
N/C(CPF)=C(/S)CS | NC(=C=CS)CPF.S | 3.78 ± 0.03 | 1.58 ± 0.03
CO/C(CS)=C(\C)F | C=C(F)C(=C)OC.S | 2.69 ± 0.09 | 0.64 ± 0.02